Calculated barriers (gas phase, no zero-point energy; relative to separate molecules; closed-shell steps only; from a machine-learned potential, ±3 kJ/mol)

reactant: C=COC([CH3:1])=[O:2].CN(C)[CH:4]=[CH2:3]
product: C=COC(=[CH2:1])[O:2][CH:4](N(C)C)[CH3:3]
bonds: broken C1-H5; formed O2-C4, H5-C3
barrier: 154 kJ/mol

reactant: C=COC([CH3:1])=[O:2].CN(C)[CH:4]=[CH2:3]
product: C=COC(=[CH2:1])[O:2][CH2:3][CH2:4]N(C)C
bonds: broken C1-H5; formed O2-C3, H5-C4
barrier: 243 kJ/mol


reactant: C=Cc1scc[cH:1]1.CN(C)[CH:3]=[CH2:2]
product: C=Cc1scc[c:1]1[CH:3](N(C)C)[CH3:2]
bonds: broken C1-H4; formed C1-C3, H4-C2
barrier: 263 kJ/mol

reactant: C(c1scc[cH:2]1)=[CH2:1].CN(C)C=[CH2:3]
product: CN(C)/C=[CH:3]\[CH2:1]/C=C1\SC=C[CH2:2]1
bonds: broken C3-H4; formed C1-C3, C2-H4
barrier: 298 kJ/mol